Easiest reactions found, calculated (electronic energies, gas phase)

product, barrier, reaction energy (kcal/mol)

[OH+]=CC(=[SiH2])[S-]
O/C=C1/[SiH2]S1	4.1 ± 2.0	-33.1 ± 0.4